Computed reactions, easiest found (gas phase, no zero-point energy; reactants and products apart; from a machine-learned potential, ±3 kJ/mol)

From CBC.CCF

| product | barrier (kJ/mol) | reaction energy (kJ/mol) | kind |
|---|---|---|---|
| CB(C)C(C)F.[H][H] | 124 | 16 |  |
| CB(C)CCF.[H][H] | 125 | 15 |  |
| C.CBC(C)F | 154 | 0 |  |
| CB(C)F.CC | 189 | -235 |  |

From C=CN(C)C(O)NOC

| product | barrier (kJ/mol) | reaction energy (kJ/mol) | kind |
|---|---|---|---|
| C/C=N/C.CONC=O | 154 | 8 |  |
| C=CNC.CONC=O | 192 | 27 |  |
| C/C=N\C.CONC=O | 192 | 23 |  |
| C=CN(C)/C=N/OC.O | 201 | 5 | loss of water |
| C=CN(C)C(=N)O.CO | 272 | -129 | loss of methanol |

From C=P.CC(=O)OC(=O)CCl

| product | barrier (kJ/mol) | reaction energy (kJ/mol) | kind |
|---|---|---|---|
| CC(=O)OPCC(=O)CCl | 100 | -153 |  |
| CPO/C(=C/Cl)OC(C)=O | 113 | -70 | addition |
| CC(=O)CPOC(=O)CCl | 150 | -148 |  |
| CC(=O)PCOC(=O)CCl | 159 | -65 |  |
| CC(=O)O/C(=C\Cl)OCP | 162 | 25 | addition |